Addition, calculated barrier and reaction energy (gas phase, no zero-point energy; relative to separate molecules; closed-shell steps only)

barrier, reaction energy in kJ/mol
C=c1onc/c1=C\C.S=NOC1CN1>>CCc1cnoc1CC1(ON=S)CN1  195 ± 9  -180 ± 4
CCC(O)=C=S.NSN=S>>CCC(=O)C(=S)N(S)SN  43 ± 3  -215 ± 3
B1COCCN1.CC#CN(C)P>>CC([C]N(C)P)N1BCOCC1  226 ± 4  1 ± 4
C=C(OC)SS.C[C@H]1N[C@@H]1C=S>>CO[C@](C)(SS)S/C=C1/N[C@@H]1C  139 ± 4  -52 ± 4
CC(C)(Br)CCl.O=C=C(O)C=O>>CC(Br)(CCl)CC(=O)/C(O)=C\O  187 ± 4  -117 ± 4
C=Cn1nccn1.N=CCSCO>>OCSC/C=N/CCn1nccn1  179 ± 4  -86 ± 4